Easiest reactions found, calculated (electronic energies, gas phase; products apart; machine-learned potential)

Start: C1=CC2(CON2)NCN=1
- [NH-]OCC1=CC#[N+]CN1: barrier 123 ± 9 kJ/mol, ΔE +44 ± 9 kJ/mol  (ring opening)
- C#CN=C.N=C1CON1: barrier 133 ± 3 kJ/mol, ΔE +73 ± 3 kJ/mol  (retro-[4+2] cycloaddition)
- C1#[N+]CNC2(C1)CO[N-]2: barrier 189 ± 3 kJ/mol, ΔE +52 ± 9 kJ/mol  (hydrogen shift)
- C=NC1(C=C=N)CON1: barrier 212 ± 3 kJ/mol, ΔE -57 ± 3 kJ/mol